Computed barriers and reaction energies (electronic energies, gas phase; reactants and products apart; closed-shell steps only; ±0.7 kcal/mol)

CCC(=O)[C:2]#[N:3].OC1(Br)CN1[NH2:1] → CCC(=O)[C:2]([NH:1]N1CC1(O)Br)=[NH:3] (addition): broken N1–H4; formed N1–C2, H4–N3; Ea = 45.6 kcal/mol   energy change -19.9 kcal/mol

* * *

CCSC1=C(F)[O:1][CH2:2]C1=[O:3] → CCS/C(C(F)=[O:1])=C1/[CH2:2][O:3]1 ([1,5] shift of a group): broken O1–C2; formed C2–O3; Ea = 40.9 kcal/mol   energy change 24.2 kcal/mol

O=C1CO[C:4](F)=C1[S:3][CH2:2][CH3:1] → O=C1CO[CH:4](F)C1=[S:3].[CH2:1]=[CH2:2] (loss of ethylene): broken C1–H5, C2–S3; formed C4–H5; Ea = 61.2 kcal/mol   energy change 37.5 kcal/mol

CCSC1=C(F)O[CH2:1]C1=[O:2] → CCSc1c(F)o[cH:1]c1[OH:2] ([1,3] hydrogen shift): broken C1–H3; formed O2–H3; Ea = 74.3 kcal/mol   energy change 8.3 kcal/mol

O=C1COC(F)=C1[S:3][CH2:2][CH3:1] → O=C1COC(F)=C1[SH:3].[CH2:1]=[CH2:2] (loss of ethylene): broken C1–H4, C2–S3; formed S3–H4; Ea = 75.1 kcal/mol   energy change 26.5 kcal/mol

C[CH2:1][S:2][C:3]1=C(F)OCC1=[O:4] → C[CH:1]=[S:2].FC1=[C:3]=C([OH:4])CO1 (fragmentation): broken C1–H5, S2–C3; formed O4–H5; Ea = 75.3 kcal/mol   energy change 70.6 kcal/mol

* * *

CC[C@@H]1C(=C=[CH2:1])[C@@H]([NH2:2])CN1O → CC[C@@H]1[C-](C#[CH:1])[C@@H]([NH3+:2])CN1O ([1,5] hydrogen shift): broken C1–H3; formed N2–H3; Ea = 58.7 kcal/mol   energy change 57.2 kcal/mol

C=C=[C:1]1[C@@H](CC)N(O)C[C@@H:2]1[NH2:3] → C=C=[CH:1]C(CC)N(O)C[CH:2]=[NH:3] (rearrangement): broken C1–C2, N3–H4; formed C1–H4; Ea = 94.3 kcal/mol   energy change 17.5 kcal/mol

C=C=C1[C@@H](N)C[N:1]([OH:2])[C@@H:3]1CC → C=C=C(C(N)C[N:1]=[O:2])[CH2:3]CC (rearrangement): broken N1–C3, O2–H4; formed C3–H4; Ea = 103.3 kcal/mol   energy change 17.8 kcal/mol

C=C=C1[C@@H](N)[CH2:1][N:2]([OH:3])[C@@H]1CC → C=C=C([C@@H](N)[CH3:1])[C@@H](CC)[N:2]=[O:3] (rearrangement): broken C1–N2, O3–H4; formed C1–H4; Ea = 103.9 kcal/mol   energy change 16.3 kcal/mol